Easiest reactions found, calculated (electronic energies, gas phase; relative to separate molecules; closed-shell steps only)

From C=C(O)BCC.CCC(N)SC

| product | barrier (kcal/mol) | reaction energy (kcal/mol) | kind |
|---|---|---|---|
| CC[BH-](C)C(=[OH+])CSC(N)CC | 62 ± 2 | -1 ± 1 |  |